Loss of hydrogen sulfide, calculated (electronic energies, gas phase; products apart; closed-shell steps only)

(barrier, reaction energy; kcal/mol)
- C=C1ON/C(=C\OS)CS1 → C=C1ON=C(C=O)CS1.S: 21.2 ± 2.1, -21.0 ± 0.7
- N=C(S)C(S)C[SiH3] → N=C1SC1C[SiH3].S: 53.0 ± 0.5, 24.4 ± 0.5
- N=C(S)C(S)C[SiH3] → N#CC(S)C[SiH3].S: 57.5 ± 0.5, 8.8 ± 0.5
- N=C(S)C(S)C[SiH3] → N=C(S)/C=C/[SiH3].S: 66.6 ± 2.1, 18.4 ± 0.5
- CSC(C)CS → C=C(C)SC.S: 73.1 ± 0.4, 17.4 ± 0.4
- CC(C)=C(S)CCl → CC(C)=C=CCl.S: 85.4 ± 0.5, 34.2 ± 0.5